Computed reactions, easiest found (gas phase, no zero-point energy; reactants and products apart; closed-shell steps only)

C=C(CC)ON=C=S

| product | barrier (kcal/mol) | reaction energy (kcal/mol) |
|---|---|---|
| C=C=CC.O=NC=S | 77 ± 1 | 53 ± 2 |

* * *

C=NC1(C)CCO1

| product | barrier (kcal/mol) | reaction energy (kcal/mol) |
|---|---|---|
| C=NC(=C)C.C=O | 50 ± 1 | 17 ± 1 |
| C#[N+][C-](C)CCO | 51 ± 1 | 22 ± 1 |
| C/N=C(/C)CC=O | 54 ± 1 | -13 ± 1 |
| C=C.C=NC(C)=O | 62 ± 1 | 4 ± 1 |

* * *

BNCCF.CNC1CCC1

| product | barrier (kcal/mol) | reaction energy (kcal/mol) |
|---|---|---|
| CNC1CCB(NCCF)C1.[H][H] | 72 ± 1 | -23 ± 1 |
| CNC(C)CCBNCCF | 75 ± 1 | -33 ± 1 |